Calculated reactions, lowest barriers found (gas phase, electronic energies; reactants and products apart; closed-shell steps only)

Start: C=C(N)C(=O)C(=S)OC
1. C/C(N)=C1\OCOC1=S; barrier 70.3 ± 0.7 kcal/mol; ΔE -10.8 ± 0.7 kcal/mol
2. COC(=S)C(=O)C(C)=N; barrier 71.8 ± 0.6 kcal/mol; ΔE 0.2 ± 0.6 kcal/mol
3. COC1SCC(=N)C1=O; barrier 76.3 ± 0.6 kcal/mol; ΔE -1.7 ± 0.6 kcal/mol
4. C=C(N)C(O)=C=S.C=O; barrier 78.3 ± 0.6 kcal/mol; ΔE 42.8 ± 0.6 kcal/mol

Start: CCC[SiH2][BH2-][N+]1=C(O)C(S)O1
1. B/N=C(/O)C(S)O[SiH2]CCC; barrier 15.0 ± 0.8 kcal/mol; ΔE -95.1 ± 0.8 kcal/mol

Start: C=CC/N=C\C(C)=C/C
1. C#C.C=NC/C(C)=C\C; barrier 72.1 ± 0.6 kcal/mol; ΔE 40.9 ± 0.6 kcal/mol
2. C.C=C/C=N/C=C=CC; barrier 90.0 ± 0.6 kcal/mol; ΔE 25.4 ± 0.6 kcal/mol

Start: C=C([C@@H](C)[C@H](C)O)N(O)C#N
1. C=C(/C(C)=C/C)N(O)C#N.O; barrier 70.0 ± 0.8 kcal/mol; ΔE 11.9 ± 0.8 kcal/mol
2. C[C@H]1[C@H](C)OC[C@H]1N(O)C#N; barrier 72.0 ± 0.8 kcal/mol; ΔE -8.2 ± 0.8 kcal/mol
3. C=C([C@@H](C)[C@H](C)O)N([O-])C#[NH+]; barrier 72.4 ± 2.1 kcal/mol; ΔE 29.6 ± 0.8 kcal/mol
4. C=C(CC)N(O)C#N.CC=O; barrier 88.6 ± 0.8 kcal/mol; ΔE 13.7 ± 0.8 kcal/mol
5. C.C=C(C(C)C=O)N(O)C#N; barrier 91.8 ± 0.8 kcal/mol; ΔE 12.9 ± 0.8 kcal/mol

Start: CCC(F)/C(O)=C(/C)S
1. CC/C=C(\O)C(C)=S.F; barrier 36.2 ± 0.6 kcal/mol; ΔE 3.6 ± 0.6 kcal/mol
2. CC[C@@H](F)[C@@H](O)C(C)=S; barrier 63.9 ± 0.6 kcal/mol; ΔE -0.4 ± 0.6 kcal/mol
3. C=C(S)C(=O)C(F)CC.[H][H]; barrier 67.7 ± 0.6 kcal/mol; ΔE 29.4 ± 0.6 kcal/mol
4. C=C.CC(S)/C(O)=C/F; barrier 68.2 ± 0.6 kcal/mol; ΔE 32.9 ± 0.6 kcal/mol
5. CC.CC(=S)/C(O)=C/F; barrier 69.4 ± 0.6 kcal/mol; ΔE 19.7 ± 0.6 kcal/mol
6. C.CCC(F)C(O)=C=S; barrier 108.6 ± 0.6 kcal/mol; ΔE 31.9 ± 0.6 kcal/mol

Start: C=CC12CN(CO1)O2
1. C=CC(=O)OCN=C; barrier 27.0 ± 2.1 kcal/mol; ΔE -60.7 ± 0.6 kcal/mol
2. C=CC1=CN(CO)O1; barrier 49.6 ± 0.6 kcal/mol; ΔE 1.0 ± 0.6 kcal/mol

Start: CC1=C[C@@H]2O[C@]2(C)[C@@H]1C
1. C/C=C(C)/C=C\C(C)=O; barrier 46.9 ± 2.0 kcal/mol; ΔE -4.5 ± 0.4 kcal/mol
2. CC1=CC(=O)[C@H](C)[C@@H]1C; barrier 58.9 ± 2.0 kcal/mol; ΔE -27.9 ± 0.4 kcal/mol

Start: CC1(PO)C=N1.NC1=COC1N
1. C[C@@]1(PO)N[C@@H]1[C@H]1O[C@@H](N)C1=N; barrier 23.9 ± 0.8 kcal/mol; ΔE -44.3 ± 0.8 kcal/mol